Computed reactant, transition state and product (electronic energies, gas phase; ±0.02 eV)

NCNCC1CS1 → NCNC/C=C\S

Reactant (Å):
N -0.24 2.49 0.07
C 0.07 1.55 1.13
N 0.38 0.27 0.55
C -0.78 -0.40 -0.00
C -0.44 -1.75 -0.59
C 0.87 -1.98 -1.23
S 0.65 -2.86 0.36
H -0.58 3.37 0.44
H 0.59 2.68 -0.47
H 0.93 1.84 1.74
H -0.81 1.51 1.79
H 0.82 -0.33 1.23
H -1.58 -0.54 0.75
H -1.19 0.23 -0.79
H -1.29 -2.27 -1.02
H 1.58 -1.17 -1.19
H 0.91 -2.63 -2.09

Transition state (Å), 2.48 eV above it:
N -0.30 2.55 0.17
C 0.02 1.51 1.14
N 0.35 0.30 0.43
C -0.79 -0.32 -0.18
C -0.48 -1.51 -1.01
C 0.74 -2.23 -0.93
S 1.32 -2.70 0.74
H -0.64 3.38 0.64
H 0.54 2.80 -0.34
H 0.87 1.75 1.79
H -0.87 1.39 1.79
H 0.82 -0.36 1.05
H -1.56 -0.64 0.55
H -1.29 0.42 -0.81
H -1.27 -1.86 -1.66
H 1.54 -1.46 -1.01
H 0.89 -3.01 -1.68

Product (Å), at 0.17 eV:
N -1.50 2.38 0.11
C -0.17 2.02 0.56
N 0.33 0.95 -0.27
C -0.31 -0.33 0.01
C 0.23 -1.38 -0.91
C 0.74 -2.55 -0.53
S 0.79 -3.11 1.14
H -1.93 3.04 0.75
H -1.45 2.81 -0.80
H 0.56 2.84 0.50
H -0.26 1.74 1.62
H 1.33 0.86 -0.13
H -0.17 -0.64 1.06
H -1.38 -0.20 -0.15
H 0.21 -1.14 -1.96
H 1.75 -4.02 0.95
H 1.11 -3.25 -1.27

Changing bonds at start, saddle and product (Å; atoms numbered as listed): C5–S7 1.82, 2.78, 2.74; C6–H16 1.08, 1.11, 2.32; S7–H16 2.47, 2.16, 1.34


C/C=C(/OC)C(O)F → C/C=C(\C=O)OC.F (loss of hydrogen fluoride)

Reactant (Å):
C -1.00 -1.99 0.05
C -0.76 -0.56 0.44
C 0.13 0.28 -0.10
O 0.33 1.57 0.28
C -0.46 2.05 1.35
C 1.05 -0.05 -1.23
O 2.35 0.16 -0.83
F 0.76 0.77 -2.31
H -0.81 -2.65 0.89
H -2.04 -2.14 -0.25
H -0.37 -2.32 -0.78
H -1.38 -0.20 1.25
H -0.29 1.47 2.25
H -1.52 2.02 1.10
H -0.15 3.08 1.51
H 0.89 -1.07 -1.59
H 2.93 -0.12 -1.55

Transition state (Å), 1.79 eV above it:
C -1.13 -1.88 -0.09
C -0.76 -0.55 0.47
C 0.30 0.21 0.14
O 0.59 1.44 0.61
C -0.34 2.00 1.51
C 1.28 -0.25 -0.83
O 2.35 0.43 -1.06
F 0.95 0.12 -2.73
H -1.12 -2.64 0.69
H -2.14 -1.84 -0.48
H -0.48 -2.21 -0.90
H -1.45 -0.15 1.21
H -0.42 1.41 2.43
H -1.32 2.09 1.05
H 0.04 2.99 1.76
H 1.22 -1.27 -1.17
H 2.13 0.40 -2.13

Product (Å), at -0.13 eV:
C -1.22 -1.86 0.07
C -0.84 -0.52 0.62
C 0.09 0.33 0.14
O 0.41 1.53 0.67
C -0.30 1.93 1.82
C 0.89 0.03 -1.05
O 1.73 0.79 -1.49
F 2.66 -0.43 -3.59
H -1.14 -2.61 0.86
H -2.26 -1.85 -0.25
H -0.61 -2.18 -0.76
H -1.40 -0.21 1.50
H -0.15 1.23 2.64
H -1.37 2.01 1.62
H 0.09 2.91 2.09
H 0.70 -0.92 -1.55
H 2.42 0.11 -2.87

Bond lengths, start to saddle to product (Å; atoms in order): C6–F8 1.39, 1.96, 3.13; O7–H17 0.96, 1.09, 1.68; F8–H17 2.47, 1.35, 0.94